Lowest calculated barriers found (gas phase, no zero-point energy; relative to the pair in contact; products in contact; ±2 kJ/mol)

{"reactant": "C#CS(C)(=O)=O.[C-]#N", "reactions_kj_mol": [{"product": "C#CS(=C)(=O)[O-].C#N", "reaction_energy": 45, "barrier": 60, "type": "hydrogen transfer between molecules"}, {"product": "C#CS(=O)[O-].CC#N", "reaction_energy": -87, "barrier": 120, "type": "substitution at carbon"}]}